[1,5] shift of a group: 12 computed examples (electronic energies, gas phase; closed-shell steps only; from a machine-learned potential, ±0.7 kcal/mol)

(barrier, reaction energy; kcal/mol)
- C=CC#COC#CC#N → N#CC#CCC=C=C=O: 61, -42
- CC[C@@H]1C[C@]12C=CC=[S+]2 → CCC1CC2=CC=C[S+]21: 18, 18
- COC1=C(C(=N)N)CC(C)C1 → CN/C(N)=C1/CC(C)CC1=O: 60, -19
- C=C(C)N(C)[SiH2]OC → CC/C(C)=[N+](/C)[SiH2][O-]: 78, 5
- C=C(OC)/C(Cl)=C1\CN1 → COC1=C(Cl)C(=N)CC1: 35, -49
- CSC1=C(C)OCC1=O → CS/C(C(C)=O)=C1/CO1: 53, 40
- C/N=C/C#COC(=O)NC → CNC(=O)N(C)C=C=C=O: 49, -32
- CC(=C=O)C1=NC1C → CC(=O)/C(C)=C1C=N\1: 86, 7
- [SiH3]S[SiH2]CC1CS1 → [SiH3][S+]1CC1C[SiH2][S-]: 48, 47
- O=CC1=COC(F)N=C1 → O=CC1=CN=COC1F: 52, -2
- C=C(N)/C(C)=C(/S)OCC → CCC/C(N)=C(/C)C(=O)S: 51, -31
- CC1=CCC(O)(O)C(Cl)=C1 → CC1=CC(Cl)=C(O)CC1O: 59, 1